Easiest reactions found, calculated (electronic energies, gas phase; products apart; closed-shell steps only)

reaction, barrier, reaction energy (kcal/mol)
C=NOCC(C)CBOC>>C=C(C)CBOC.CN=O,62.0 ± 0.7,+27.1 ± 0.7
C=NOCC(C)CBOC>>[CH]NOCC(C)CBOC,82.9 ± 0.7,+39.1 ± 0.7
O=C1CC(=S)C=CO1>>O=c1cc(S)cco1,51.0 ± 0.6,-5.2 ± 0.6
O=C1CC(=S)C=CO1>>C=C=O.O=CC=C=S,56.7 ± 0.6,+47.9 ± 0.6
O=C1CC(=S)C=CO1>>Oc1cc(=S)cco1,65.1 ± 0.6,+4.3 ± 0.6
O=C1CC(=S)C=CO1>>O=C=CC(=S)CC=O,68.7 ± 0.6,+19.6 ± 0.6
COCCCN(N)CCO>>COCCC/N=C/CO.N,71.5 ± 0.7,-13.7 ± 0.7
COCCCN(N)CCO>>COCC/C=N/CCO.N,73.0 ± 0.7,-11.8 ± 0.7
COCCCN(N)CCO>>C=O.COCCCN(C)N,87.5 ± 0.7,+22.7 ± 0.7
N=CSC1=CN1>>N=C=CSC=N,21.4 ± 2.0,-50.9 ± 0.4
N=CSC1=CN1>>C#N.S=C1CN1,24.7 ± 0.5,-29.4 ± 0.4
N=CSC1=CN1>>N=CC(=S)C=N,33.7 ± 0.4,-58.0 ± 0.4
[BH3-]N(C#[NH+])Cc1ccc(Cl)cc1>>[BH3-]N=C=[NH+]C1C=C(Cl)C=CC1=C,45.6 ± 0.8,+26.3 ± 0.8
O=CC(=O)C1NN1>>N=[NH+]/C=C(\[O-])C=O,42.9 ± 0.5,-7.7 ± 0.5
O=CC(=O)C1NN1>>[O-]/C=C(/O)C1N=[NH+]1,54.0 ± 2.1,+43.6 ± 2.1
O=CC(=O)C1NN1>>O=C1[C@@H]2NO[C@H]1N2,68.6 ± 2.1,+23.3 ± 0.5
O=CC(=O)C1NN1>>O=CC(O)=C1NN1,82.6 ± 0.5,+10.2 ± 0.5